Calculated reactions (electronic energies, gas phase; ±2 kcal/mol)

From NC1=NN1
  [NH-]C1=N[NH2+]1   barrier 32.2 kcal/mol
  N=C=NN   barrier 36.4 kcal/mol
  N=C1NN1   barrier 61.4 kcal/mol